Easiest reactions found, calculated (gas phase, electronic energies; from a machine-learned potential, ±0.5 kcal/mol)

reactant: NCc1cnc[nH]1
product: NCC1=NCN=C1
reaction energy: 15.4 kcal/mol
barrier: 52.2 kcal/mol

reactant: NCc1cnc[nH]1
product: NCC1C=NC=N1
reaction energy: 17.9 kcal/mol
barrier: 52.6 kcal/mol

reactant: NCc1cnc[nH]1
product: C1=NCNC12CN2
reaction energy: 39.8 kcal/mol
barrier: 88.2 kcal/mol

reactant: NCc1cnc[nH]1
product: N/C=C1/C=NCN1
reaction energy: 19.0 kcal/mol
barrier: 93.9 kcal/mol